Calculated reactions (gas phase, electronic energies; closed-shell steps only; from a machine-learned potential, ±0.6 kcal/mol)

# C/C=C(/N[C@H](C)Br)[C@@H](C)OC
→ C/C=[NH+]/C(=C/C)C(C)OC.[Br-]: barrier 31.4 kcal/mol  (dissociation)
# CCC(C)(C=S)NC=O
→ C=C(C=S)CC.N=CO: barrier 63.3 kcal/mol
→ CCC(C)=C=S.N=CO: barrier 71.9 kcal/mol
→ C/C=C(/C)C=S.NC=O: barrier 79.3 kcal/mol
→ C/C(C=S)=N/C=O.CC: barrier 100.2 kcal/mol  (loss of ethane)
→ C.CC/C(C=S)=N/C=O: barrier 102.7 kcal/mol  (loss of methane)
# C/C=N/C(Cl)/C(S)=C/N
→ CCN1[C@H](Cl)[C@]1(S)C=N: barrier 78.3 kcal/mol
# Cc1nnoc1N
→ Cc1n[nH]oc1=N: barrier 107.1 kcal/mol  ([1,5] hydrogen shift)
# CNCC(C#CN)ON
→ C[NH2+]CC(C#C[NH-])ON: barrier 34.4 kcal/mol  ([1,6] hydrogen shift)
→ CNCC=C=CN.N=O: barrier 47.0 kcal/mol
→ C=NC.NC=C=CON: barrier 47.3 kcal/mol
→ CNCC=C=C=N.NO: barrier 60.9 kcal/mol
→ CNCC(C=C=N)ON: barrier 75.1 kcal/mol
# NSC1C(N)=C=CC=C1N
→ N=C1C=CC=C(N)C1SN: barrier 23.9 kcal/mol  ([1,3] hydrogen shift)
→ NSc1c(N)cccc1N: barrier 35.8 kcal/mol
# CC(=O)C1NCO1
→ C=O.CC(=O)C=N: barrier 37.2 kcal/mol  (retro-[2+2] cycloaddition)
→ C=N.CC(=O)C=O: barrier 43.5 kcal/mol  (retro-[2+2] cycloaddition)
→ C/C(O)=C1/NCO1: barrier 74.5 kcal/mol  ([1,3] hydrogen shift)
# C=CC(C)(C)N=C=N
→ CC(C)=CCNC#N: barrier 31.6 kcal/mol  ([3,3] sigmatropic shift)
→ CC1N(C#N)C1(C)C: barrier 53.2 kcal/mol
→ C=C=C(C)C.N#CN: barrier 56.6 kcal/mol
→ C=CC(C)(C)NC#N: barrier 78.8 kcal/mol